Easiest reactions found, calculated (gas phase, no zero-point energy; reactants and products apart; ±0.7 kcal/mol)

reaction, reaction energy, barrier (kcal/mol)
C=[O+][O-].CC(=O)N[Si](C)(C)C>>CC1(N[Si](C)(C)C)OCOO1  -38  -2
C=[O+][O-].CC(=O)N[Si](C)(C)C>>CC(=O)N(COO)[Si](C)(C)C  -48  1
C=[O+][O-].CC(=O)N[Si](C)(C)C>>CC(=N)OCOO[Si](C)(C)C  -44  1
CC(=O)NC1CC1.O=CO>>CC(O)(NC1CC1)OC=O  +3  10
CC(=O)NC1CC1.O=CO>>CC(=O)N[C@H]1C[C@H]1C(O)O  -3  76
NC(=O)CO.O=CO>>NC(O)(CO)OC=O  +4  7
NC(=O)CO.O=CO>>N/C(=C\O)OC(O)O  +27  44
NC(=O)CO.O=CO>>N=C(CO)OC(O)O  +11  44
NC(=O)CO.O=CO>>NC(=O)C(O)C(O)O  -8  78
CC(=O)NN.O=CO>>CC(O)(NN)OC=O  +4  18
CC(=O)NN.O=CO>>CC(=O)NNC(O)O  -3  39
CC(=O)NN.O=CO>>C/C(=N/N)OC(O)O  +13  41
CC(=O)NN.O=CO>>C=C(NN)OC(O)O  +27  44
CC(=O)NN.O=CO>>CC(=O)N(N)C(O)O  -2  45
C#CCNC(C)=O.O=CO>>C#CCNC(C)(O)OC=O  +5  21
C#CCNC(C)=O.O=CO>>C=C(CNC(C)=O)OC=O  -30  29
C#CCNC(C)=O.O=CO>>CC(=O)NC/C=C/OC=O  -28  35
C#CCNC(C)=O.O=CO>>CC(=O)NC=C=CC(O)O  -4  38
C#CCNC(C)=O.O=CO>>C#CC/N=C(/C)OC(O)O  +16  45
C#CCNC(C)=O.O=CO>>CC(=O)NC=C=COCO  +7  54
C#CCNC(C)=O.O=CO>>C[C@]12NCC(=C[C@H](O)O1)O2  +16  55
C#CCNC(C)=O.O=CO>>C#CCNC(=O)CC(O)O  -2  72
CC(=O)Nc1ccccc1.O=CO>>CC(O)(Nc1ccccc1)OC=O  +6  13
CC(=O)Nc1ccccc1.O=CO>>CC(=O)N(C=O)c1ccccc1.O  +4  54
CC(=O)NCC#N.O=CO>>CC(O)(NCC#N)OC=O  +5  11
CC(=O)NS.O=CO>>C/C(O)=[NH+]/[S-].O=CO  +7  3
CC(=O)NS.O=CO>>CC(O)(NS)OC=O  +1  12
CC(=O)NS.O=CO>>C=C(NS)OC(O)O  +24  44